Calculated reaction path (gas phase, no zero-point energy; machine-learned potential, ±1.8 kJ/mol)

CC(=N)CCCl → C=CC(C)=N.Cl (loss of hydrogen chloride)

14
reactant, positions in Å
C 0.99 -0.09 1.65
C 0.49 -0.35 0.26
N 0.61 -1.44 -0.38
C -0.16 0.83 -0.43
C -1.10 0.44 -1.55
Cl -2.60 -0.26 -0.88
H 0.15 0.15 2.30
H 1.51 -0.96 2.05
H 1.66 0.77 1.66
H 1.09 -2.14 0.19
H 0.64 1.45 -0.85
H -0.68 1.45 0.30
H -0.66 -0.32 -2.18
H -1.40 1.30 -2.13

14
transition state, 249 kJ/mol above the reactant
C 1.23 0.05 1.52
C 0.65 -0.36 0.20
N 0.70 -1.53 -0.31
C -0.10 0.70 -0.52
C -0.86 0.37 -1.65
Cl -3.03 0.42 -0.43
H 0.43 0.33 2.21
H 1.81 -0.76 1.97
H 1.87 0.92 1.40
H 1.20 -2.17 0.30
H 0.20 1.73 -0.38
H -1.31 0.68 -0.09
H -1.00 -0.67 -1.91
H -1.25 1.13 -2.31

14
product, 39 kJ/mol relative to the reactant
C 1.49 0.45 1.35
C 0.39 0.05 0.41
N -0.26 -1.05 0.50
C 0.08 1.01 -0.66
C -0.57 0.69 -1.78
Cl -2.95 -1.94 -0.65
H 1.23 1.39 1.84
H 1.66 -0.31 2.11
H 2.41 0.62 0.80
H 0.08 -1.63 1.27
H 0.44 2.02 -0.51
H -1.77 -1.55 -0.19
H -0.91 -0.32 -1.96
H -0.76 1.43 -2.54

Changing bonds at start, saddle and product (Å; atoms numbered as listed): C4-H12 1.09, 1.28, 3.19; C5-Cl6 1.79, 2.49, 3.73; Cl6-H12 2.84, 1.78, 1.33